Computed barriers and reaction energies (gas phase, electronic energies; products apart; closed-shell steps only)

C=C/[C:1](C)=C(\CC)N=[O:2]>>C=C[C:1]1(C)C(CC)=N[O:2]1
formed C1–O2
reaction energy -1.6 ± 0.6 kcal/mol, barrier 34.5 ± 2.1 kcal/mol

* * *

C/C(=[CH:1]\C)[CH:2](CO)[O:3][NH2:4]>>C/C([CH2:1]C)=[CH:2]\CO.[O:3]=[NH:4]
broken C2–O3, N4–H5; formed C1–H5
reaction energy +28.0 ± 0.6 kcal/mol, barrier 45.8 ± 0.6 kcal/mol